Isomers by computed energy, kJ/mol (gas phase, electronic energies; best shapes found; machine-learned potential, ±2 kJ/mol)

isomer,energy
CC(=O)OC(Br)CF,0
COC(=O)C(Br)CF,8
COC(=O)C(F)CBr,10
CO/C(O)=C(\Br)CF,119